Easiest reactions found, calculated (electronic energies, gas phase; reactants and products apart; ±3 kJ/mol)

Reactions of CCN=C=C(F)C(=N)O

| product | barrier (kJ/mol) | reaction energy (kJ/mol) |
|---|---|---|
| CCN=C=C(F)C(N)=O | 145 | -50 |
| C=C.N#CC(F)C(=N)O | 164 | 2 |
| CC/N=C1/NC(O)=C1F | 171 | 62 |
| CC[NH+]1[C-]=C(F)C(O)=N1 | 244 | 168 |
| C/C=N\[C]/C(F)=C(\N)O | 246 | 83 |
| CC/N=C1\OC(=N)C1F | 267 | -13 |
| CCN=C=C(F)C#N.O | 297 | 66 |

Reactions of C/C=N\C(F)=C/C

| product | barrier (kJ/mol) | reaction energy (kJ/mol) |
|---|---|---|
| C=C/N=C(/F)CC | 170 | -21 |
| C=CN=C=CC.F | 254 | 96 |

Reactions of C1=NSCC1.C=C=C(Br)OC

| product | barrier (kJ/mol) | reaction energy (kJ/mol) |
|---|---|---|
| CO/C(Br)=C(/C)N1C=CCS1 | 162 | -105 |
| C=C(C(Br)OC)N1C=CCS1 | 178 | -114 |